Computed reactions and their energies (gas phase, electronic energies; reactants and products apart; from a machine-learned potential, ±0.02 eV)

CN(C)COCS

| product | reaction energy (eV) | kind |
|---|---|---|
| C=S.CN(C)CO | 0.84 |  |
| C=O.CN(C)CS | 0.59 | loss of formaldehyde |
| CN(C)COC=S.[H][H] | 1.03 | loss of hydrogen |
| CCN(C)OCS | 1.09 |  |

C=C/C=C\OC.C=CCCOC

| product | reaction energy (eV) | kind |
|---|---|---|
| COCC[C@@H]1CC=C[C@@H](OC)C1 | -1.77 | [4+2] cycloaddition |

COCC=O.Nc1ccccc1

| product | reaction energy (eV) | kind |
|---|---|---|
| COC[C@@H](O)[C@@H]1C=CC=CC1=N | 0.38 | addition |
| COCCOC1C=CC=CC1=N | 1.02 | addition |
| NC1(COCC=O)C=CCC=C1 | 0.53 | addition |
| COC[C@@H](O)[C@@H]1C=CC=C=C1N | 2.28 | addition |